[1,6] hydrogen shift: 6 computed examples (gas phase, electronic energies; closed-shell steps only; machine-learned potential)

barrier in kcal/mol
- C=C/C(=C\SN)CC → C/C=C(\[CH-][S+]=N)CC: 32.3 ± 0.6
- CC1(CN)C=CNC=N1 → CC1(C[NH3+])C=C[N-]C=N1: 34.9 ± 0.6
- C=C/C=C(\OCC)C(C)O → C/C=C\[C-](/[O+]=C/C)C(C)O: 48.3 ± 0.4
- CC#CC(=O)C/C(C)=C/S → C=C=C=C([O-])CC(C)C=[SH+]: 70.3 ± 2.1
- CC1=CN=C=CO1 → C=C1C=N[C]CO1: 75.1 ± 0.5
- CC1=C(C=C=O)OC1 → CC1=CO/C1=C\[C]O: 75.7 ± 0.5